Calculated reaction energies (gas phase, electronic energies; relative to separate molecules; ±3 kJ/mol)

{
 "reactant": "C=CC=C.c1cc[nH]c1",
 "reactions_kj_mol": [
  {
   "product": "C=C[C@H]1C[C@H]2C=C[C@@H]1N2",
   "reaction_energy": -5,
   "type": "[4+2] cycloaddition"
  },
  {
   "product": "C1=CC[C@H]2NC=C[C@H]2C1",
   "reaction_energy": -67,
   "type": "[4+2] cycloaddition"
  },
  {
   "product": "C/C=C\\CC1C=CC=N1",
   "reaction_energy": -35,
   "type": "addition"
  },
  {
   "product": "C/C=C\\Cc1ccc[nH]1",
   "reaction_energy": -100,
   "type": "addition"
  },
  {
   "product": "C=C[C@H](C)[C@H]1C=CN=C1",
   "reaction_energy": -17,
   "type": "addition"
  },
  {
   "product": "C=CCCC1C=CN=C1",
   "reaction_energy": -14,
   "type": "addition"
  },
  {
   "product": "C/C=C/CC1C=CN=C1",
   "reaction_energy": -23,
   "type": "addition"
  },
  {
   "product": "C=C=CCC1CC=CN1",
   "reaction_energy": 55,
   "type": "addition"
  },
  {
   "product": "C=C/C=C\\C1C=CCN1",
   "reaction_energy": 22,
   "type": "addition"
  },
  {
   "product": "C=C=CCC1C=CNC1",
   "reaction_energy": 65,
   "type": "addition"
  },
  {
   "product": "C=CC(=C)C1C=CCN1",
   "reaction_energy": 23,
   "type": "addition"
  },
  {
   "product": "C/C=C/Cc1ccc[nH]1",
   "reaction_energy": -106,
   "type": "addition"
  },
  {
   "product": "C/C=C/Cc1cc[nH]c1",
   "reaction_energy": -97,
   "type": "addition"
  }
 ]
}